Calculated relative energies of isomers, eV (gas phase, electronic energies; best shapes found; ±0.02 eV)

C=C(N)C(=C)CON < N=C1CC(CON)C1 < CC1(CON)CC1=N < NOC[C@@]12C[C@]1(N)C2
0.00, 0.11, 0.77, 1.29